Easiest reactions found, calculated (gas phase, electronic energies; reactants and products apart)

Start: CBC.CCC1=CC(=O)C=CC1=O

| product | barrier (kcal/mol) | reaction energy (kcal/mol) |
|---|---|---|
| CCC1=CC(=O)C(B(C)C)CC1=O | 5.5 ± 0.9 | -29.9 ± 0.9 |

Start: CCO.O=CC1=CC(=O)C=CC1=O

| product | barrier (kcal/mol) | reaction energy (kcal/mol) |
|---|---|---|
| CCO[C@@H]1C(=O)C=CC(=O)[C@H]1C=O | 35.0 ± 0.6 | -9.7 ± 0.5 |
| CCOC1CC(=O)C(C=O)=CC1=O | 47.1 ± 0.6 | -11.8 ± 0.5 |

Start: CCO.CS(=O)(=O)C1=CC(=O)C=CC1=O

| product | barrier (kcal/mol) | reaction energy (kcal/mol) |
|---|---|---|
| CCOC1C(=O)C=CC(=O)C1=S(C)(=O)O | 18.1 ± 1.1 | 15.0 ± 1.1 |

Start: CCO.COC(=O)C1=CC(=O)C=CC1=O

| product | barrier (kcal/mol) | reaction energy (kcal/mol) |
|---|---|---|
| CCOC(O)(OC)C1=CC(=O)C=CC1=O | 36.7 ± 0.6 | -4.1 ± 0.6 |

Start: C=[O+][O-].O=C1C=CC(=O)C=C1

| product | barrier (kcal/mol) | reaction energy (kcal/mol) |
|---|---|---|
| O=C1C=CC2(C=C1)OCOO2 | -6.0 ± 0.4 | -46.8 ± 0.4 |
| O=C1C=CC(=O)[C@@H]2COO[C@H]12 | -3.3 ± 0.4 | -55.7 ± 0.5 |
| C=O.O=C1C=CC(=O)[C@@H]2O[C@H]12 | 6.1 ± 0.5 | -72.1 ± 0.5 |

Start: CC(=O)C1=CC(=O)C=CC1=O.O=CO

| product | barrier (kcal/mol) | reaction energy (kcal/mol) |
|---|---|---|
| CC(=O)C1=CC(=O)CC(OC=O)C1=O | 37.3 ± 0.6 | -9.5 ± 0.6 |
| C=C(OC(O)O)C1=CC(=O)C=CC1=O | 38.5 ± 0.6 | 9.4 ± 0.6 |
| CC(=O)OC=O.O=C1C=CC(=O)C=C1 | 62.7 ± 0.6 | 2.3 ± 0.6 |